Lowest calculated barriers found (electronic energies, gas phase; products apart, ions in contact; closed-shell steps only)

product, barrier, reaction energy (kcal/mol)

CC(C)=C(C=O)/C=C/O
CC(C)=C(C=O)CC=O	59.1 ± 0.4	-7.9 ± 0.4
C=C(C)/C(C=O)=C\CO	69.1 ± 0.4	+5.0 ± 0.4
CC(C)/C(C=O)=C/C=O	85.8 ± 0.4	-3.4 ± 0.4

* * *

C/C=C(N)/C(Cl)=N\CS
C=N/C(Cl)=C(/N)C(C)S	39.2 ± 0.7	-4.9 ± 0.6

* * *

CC1CCS1
C=CCCS	55.3 ± 2.0	+3.9 ± 0.3
C=CC.C=S	57.3 ± 2.0	+30.4 ± 0.4
C=C.CC=S	59.3 ± 2.0	+27.0 ± 0.4

* * *

C1=CN2CCC=C12
C1=CC=NCCC=1	36.9 ± 0.5	-0.8 ± 0.5
C1=CC2=CCN2C1	53.4 ± 0.5	-3.5 ± 0.5
C1=C[C-]2C=C[NH+]2C1	73.3 ± 0.5	+32.2 ± 0.5
C/C=C\C1=NC=C1	83.0 ± 0.5	+18.8 ± 0.5

* * *

CN/C(OC)=C(/Cl)C(=O)N=N
C/N=C(OC)/C(Cl)=C(\O)N=N	7.9 ± 0.8	+6.5 ± 0.8
CN/C(OC)=C(/Cl)[C]O.N#N	24.6 ± 0.8	-7.8 ± 0.8

* * *

CNC[SiH2]C
CN1C[SiH]1C.[H][H]	74.1 ± 0.4	+33.1 ± 0.4
CC[SiH2]NC	79.0 ± 0.5	-17.8 ± 0.3
C[SiH]1CNC1.[H][H]	86.0 ± 0.3	+31.2 ± 0.3
C.C1NC[SiH2]1	93.9 ± 0.4	+26.2 ± 0.3

* * *

[O-]/C=C/F
C#C[O-].F	53.6 ± 0.3	-16.5 ± 0.3
O/C=[C-]/F	56.6 ± 0.3	+31.4 ± 0.3
O/[C-]=C/F	67.3 ± 0.4	+35.3 ± 0.3

* * *

N#Cc1ccc(/C=C\[O-])cc1
N#CC1=CC2OC=CC2=C[CH-]1	46.7 ± 0.8	+46.3 ± 0.8
N#Cc1ccc(/C=[C-]\O)cc1	76.4 ± 0.8	+44.9 ± 0.8
[CH-]=COc1ccc(C#N)cc1	76.8 ± 0.8	+70.3 ± 0.8
N#Cc1[c-]cc(/C=C\O)cc1	91.0 ± 0.8	+50.3 ± 0.8

* * *

CC/C=C/[O-]
[CH2-]CCC=O	57.6 ± 0.2	+41.0 ± 0.3
CC/[C-]=C/O	59.9 ± 0.2	+36.8 ± 0.2
CC/C=[C-]/O	68.6 ± 0.4	+38.2 ± 0.2
[CH2-]C/C=C/O	79.3 ± 0.2	+54.4 ± 2.0
C[CH-]/C=C/O	96.6 ± 2.0	+38.4 ± 2.0

* * *

C#CC/C=C/[O-]
C=CC=O.[C-]#C	31.1 ± 0.3	+26.7 ± 0.2
C=[C-]CC=C=O	32.4 ± 0.3	+24.1 ± 0.3
[CH-]=C/C=C/C=O	44.5 ± 0.3	+9.0 ± 0.3
[C-]#CC/C=C/O	51.7 ± 0.3	+23.9 ± 0.3
C#C/C=C/[C-]=O.[H][H]	59.7 ± 0.2	+45.2 ± 0.3
C#CC/[C-]=C/O	60.4 ± 0.3	+36.8 ± 0.2
[CH-]=COC=C=C	73.2 ± 0.5	+53.6 ± 0.2

* * *

CS(=O)/C=C/[O-]
[CH2-][S+](O)/C=C/[O-]	44.1 ± 0.4	+31.2 ± 0.5
CS([O-])=C=CO	59.7 ± 0.4	+31.2 ± 0.4
C[S+](O)/[C-]=C/[O-]	61.5 ± 0.4	+49.2 ± 0.4
C=S([O-])/C=C/O	68.0 ± 0.5	+41.4 ± 0.4

* * *

[O-]/C=C/C1CCC1
[CH2-]CC/C=C/C=O	38.4 ± 2.0	+33.0 ± 0.4
O/C=[C-]/C1CCC1	60.3 ± 0.3	+37.3 ± 0.3
O/C=C/C1C[CH-]C1	77.5 ± 0.3	+57.0 ± 2.0
O/C=C/C1[CH-]CC1	81.9 ± 0.3	+57.2 ± 2.0
C1=COCCC[CH-]1	91.3 ± 2.0	+22.7 ± 2.0